[R]CC(N)(O)CN (loss of water): calculated barriers for 10 substituents R (gas phase, electronic energies; products apart; closed-shell steps only; lowest routes found; from a machine-learned potential)

R = dimethylphosphino: CP(C)CC(N)(O)CN → CP(C)CC(=N)CN.O

| R | barrier (kJ/mol) | reaction energy (kJ/mol) |
|---|---|---|
| mercapto | 239 ± 2 | 61 ± 2 |
| H | 222 ± 2 | 60 ± 2 |
| 4-cyanophenyl | 234 ± 4 | 65 ± 4 |
| tert-butyl | 212 ± 3 | 41 ± 3 |
| dimethylphosphino | 222 ± 3 | 58 ± 3 |
| bromo | 234 ± 2 | 65 ± 2 |
| fluoromethyl | 221 ± 2 | 69 ± 2 |
| isopropyl | 227 ± 3 | 53 ± 3 |
| cyclopropyl | 210 ± 3 | 62 ± 3 |
| methoxymethyl | 237 ± 3 | 68 ± 3 |